Easiest reactions found, calculated (gas phase, electronic energies; products apart; closed-shell steps only; ±0.03 eV)

CCC1(CC(C)=S)OCCO1

| product | barrier (eV) | reaction energy (eV) | kind |
|---|---|---|---|
| CC/C(=C/C(C)=S)OCCO | 2.49 | +0.51 |  |
| CCC1(/C=C(\C)S)OCCO1 | 2.51 | +0.20 | [1,3] hydrogen shift |
| CC/C(=C\C(C)=S)OCCO | 2.63 | +0.43 |  |
| CC=O.CCC(=O)CC(C)=S | 3.56 | +0.21 | loss of acetaldehyde |
| CCC1(C(C)=S)COCCO1 | 4.16 | +0.36 |  |
| C=C.CCOC(=O)CC(C)=S | 4.20 | +0.40 | loss of ethylene |